Isomers by computed energy, kcal/mol (gas phase, no zero-point energy; best shapes found)

isomer,energy
CO[Si@H]1CC[Si@H](S)C1,0.0
COC[SiH]1CC[SiH2]S1,28.3 ± 0.6
CO[C@H]1[SiH2]CC[Si@@H]1S,51.2 ± 0.6
CC[SiH2]C(OC)[SiH]=S,65.6 ± 0.6
C[OH+][C@H]1[SiH-]CC[Si@@H]1S,114.4 ± 0.6

---

isomer,energy
CCNC(N)C(C)=O,0.0
C=CC(C)(O)C(N)N,5.8 ± 0.6
C[C@H]1N[C@@H](N)[C@@]1(C)O,11.2 ± 0.6

---

isomer,energy
OC(O)=C1CCNSS1,0.0
OC1(O)SNCCC1=S,5.1 ± 0.6
O=C(O)C(=S)CCNS,10.7 ± 0.7
OC(O)C12CCN=S1S2,20.8 ± 0.6

---

isomer,energy
O=NC(=S)/N=C1\CCO1,0.0
O=N/C(S)=N/C1=CCO1,14.3 ± 0.6
O=NC1=NC2(CCO2)S1,17.1 ± 2.1
C1CC2(O1)ON=C1SN12,32.0 ± 0.6